Computed reactions and their energies (gas phase, electronic energies; products apart; ±2 kJ/mol)

Reactions of C=C=C=CC([SiH3])N=N
→ C=C=C/C=C/[SiH3].N#N: ΔE = -278 kJ/mol
→ CC#C[C@H]1[SiH2][C@@H]1N=N: ΔE = -19 kJ/mol
→ CC#C/C=C(\[SiH3])N=N: ΔE = -58 kJ/mol

---

Reactions of C=NC=C=C=CN
→ NC1C#CC=NC1: ΔE = +62 kJ/mol
→ [NH2+]=CC1=C=C[N-]C1: ΔE = +17 kJ/mol
→ C=NC=C=CC=N: ΔE = -37 kJ/mol